Calculated relative energies of isomers, kcal/mol (gas phase, no zero-point energy; best shapes found; from a machine-learned potential, ±0.6 kcal/mol)

CCN1COC2=C1CNB2C < CC[N+]1=COC2=[B-](C)NCC21 < CC[N+]1=C2CN=[B-](C)C2OC1
0.0, 37.3, 39.1

C1=C2CCN2CCS1 < C=C/C(C=S)=N/CC < CCN1CC=C1C=S
0.0, 10.5, 20.7

C/C(=C\C(=O)O)P(C)C < C=C(C=C(O)O)P(C)C < CP1CC1(C)C=C(O)O < CP(C)C1(C)C=C(O)O1
0.0, 22.3, 29.3, 39.0

C/C(=C/c1ccco1)C(=O)O < CC1(Cc2ccco2)OC1=O < C[C@]1(O)C(=O)[C@H]1c1ccco1
0.0, 26.2, 48.0

NC(=O)C(=S)CNS < N/C(O)=C1\CNSS1 < N=C(O)C(=S)CNS < N/C(O)=C(\[S-])CN=[SH+]
0.0, 0.9, 15.9, 32.2

CC(Cl)C(C)(C)OC=O < CC(C)C(Cl)COC=O < CC1(C)OCOCC1Cl < C=C(Cl)C(C)(C)OCO < CC(C)=C(Cl)COCO < C=C(C)C(Cl)COCO
0.0, 2.9, 14.0, 27.5, 28.7, 29.7

C[C@H]1C=C[C@@](C)(Br)O1 < CC(=O)C/C=C(\C)Br < C=C(Br)[C@H]1C[C@@]1(C)O
0.0, 2.8, 23.6

CC(=O)C1(C)CC=CCC1 < C=C1O[C@H]2CCC[C@]1(C)C2 < C=C(O)C1(C)CC=CCC1 < C=CC1CC(C)(C)C(=C)O1 < C=COC1CCCC(=C)C1
0.0, 1.2, 12.1, 21.3, 22.7

COC/C=C(\C)C1=NN1 < COC/C=C(/C)C1=NN1 < COCCC(C)=C1N=N1
0.0, 0.3, 3.0

CC1C/C(=C\S)SN1 < C[C@H]1C[C@H](C=S)SN1 < S=CC1CCCNS1 < C/C=C\C(C=S)SN
0.0, 1.8, 2.6, 16.4